[1,5] shift of a group: 6 computed examples (gas phase, electronic energies; closed-shell steps only; machine-learned potential, ±0.6 kcal/mol)

(barrier; kcal/mol)
Cl[SiH2]c1ccncc1 | Cl[SiH2]C1C=C=CC=N1 | 94.5
COC1=C(O)C=CC1CCl | COC1=CC(CCl)C=C1O | 46.6
COC1=C(C(=O)PF)[SiH2]NN1 | CO/C(PF)=C1/[SiH2]NNC1=O | 53.6
NC1N=C(F)C=C1[SiH3] | Nn1cc([SiH3])cc1F | 73.0
CO/C(=N/C(C)C)C(C)=S | C/C=N/C(OC)=C(\C)SC | 82.8
C=C/C=C(/Br)OCN | NCC/C=C\C(=O)Br | 32.9